Isomers by computed energy, kcal/mol (electronic energies, gas phase; best shapes found; ±0.6 kcal/mol)

C[C@H]1C[C@@H]2OCC2=NC1=N < CO[C@]1(C#N)C[C@H](C)C1=N < COC1=C=NC(=N)C(C)C1 < COC1=C=NC(N)=C(C)C1
0.0, 2.7, 33.1, 37.7

C=C/C(N=C)=C(/C)C#N < C=CC1=NCC1(C)C#N < C=N/C(=C/C)C(=C)C#N < C=C/C(=N/C)C(=C)C#N < C=NC1=CCN=C=C1C < C=NC1=CCC2=NC12C
0.0, 3.9, 4.8, 5.5, 46.9, 47.9

O=C1[C@H](Cl)OC[C@]1(Cl)NCCl < O=C1[C@H](Cl)N[C@@]1(Cl)COCCl < O[C@@]12[C@H](Cl)N1[C@@]2(Cl)COCCl
0.0, 20.0, 52.6

CS(=O)(=O)CC=S < CS(=O)(=O)/C=C\S < CS/C=C\S(=O)O < C=S(=O)(O)/C=C\S < CS(=O)(O)=C=CS
0.0, 0.8, 9.4, 48.0, 55.2